Isomers by computed energy, kcal/mol (electronic energies, gas phase; best shapes found; ±0.6 kcal/mol)

| isomer | energy |
|---|---|
| O=C(CO)C1=CN=CC1 | 0.0 |
| C/C=N/C#CC(=O)CO | 35.6 |
| C=CNC#CC(=O)CO | 38.7 |
| O=C(CO)C1=[C-][NH+]=CC1 | 45.2 |
| C=CN=C=C=C(O)CO | 48.8 |

| isomer | energy |
|---|---|
| NC1CC(NP)=CCO1 | 0.0 |
| N=CC/C(=C\CO)NP | 12.1 |
| N/C=C/C(=C\CO)NP | 15.2 |
| CC(N)OCC=C=NP | 27.4 |

| isomer | energy |
|---|---|
| COC(=O)C(C)SS | 0.0 |
| CO/C(O)=C(\C)SS | 20.9 |
| CO[C@@]1(O)SS[C@@H]1C | 21.2 |

| isomer | energy |
|---|---|
| CC(=S)N1CO[SiH](C)N1C | 0.0 |
| C[SiH2]N(C)S/C(C)=N/C=O | 20.0 |
| C[SiH2]N(C)N(C=O)C(C)=S | 27.4 |

| isomer | energy |
|---|---|
| CCCNSC(C)=O | 0.0 |
| C=C(O)SNCCC | 18.2 |
| CCCN1SC1(C)O | 19.3 |

| isomer | energy |
|---|---|
| C[C@@H](S)N/C=C/[C@@](C)(S)C#N | 0.0 |
| C[C@@H]([S-])/[NH+]=C\C[C@@](C)(S)C#N | 21.7 |
| C[C@@H]([S-])[NH2+]/C=C/[C@@](C)(S)C#N | 28.9 |

| isomer | energy |
|---|---|
| CCC1N=C(C2=CC2)P(N)O1 | 0.0 |
| CCC(=O)N=C=C1CC1PN | 14.5 |
| CCC1(O)N=C(C2=CC2)PN1 | 22.1 |
| CCC(=O)/N=C(\PN)C1=CC1 | 24.6 |
| CC/C(O)=N/C(P=N)C1=CC1 | 34.0 |

| isomer | energy |
|---|---|
| C=C(Br)/C(Cl)=C\CC | 0.0 |
| C=C=C(Cl)C(Br)CC | 11.2 |
| CCC1C(Cl)=C1CBr | 30.1 |

| isomer | energy |
|---|---|
| CC(C)(C)/[O+]=C\CCl | 0.0 |
| CC(C)(C)[O+]1CC1Cl | 17.6 |
| CC(C)C[O+]1CC1Cl | 26.1 |
| CC(C)(C)OC[CH+]Cl | 34.0 |

| isomer | energy |
|---|---|
| C=CC(=N)C(F)CN | 0.0 |
| C=C/C(N)=C(\F)CN | 2.8 |
| C=C(F)/C(N)=C\CN | 4.0 |
| C/C=C(/N)C1(F)CN1 | 12.5 |
| C[C@@H]1C(=N)[C@]1(F)CN | 24.4 |